[R]CC(=O)Cl with methyl vinyl ether (addition): calculated barriers for 9 substituents R (gas phase, electronic energies; relative to separate molecules; lowest routes found; from a machine-learned potential, ±0.8 kcal/mol)

R = dimethylamino: C=COC.CN(C)CC(=O)Cl → COCCO/C(Cl)=C\N(C)C

| R | barrier (kcal/mol) | reaction energy (kcal/mol) |
|---|---|---|
| dimethylamino | 49 | 8 |
| fluoro | 52 | 12 |
| propynyl | 48 | 6 |
| carbamoyl | 46 | 2 |
| oxiranyl | 49 | 7 |
| formyl | 44 | 2 |
| aminomethyl | 54 | 11 |
| 4-cyanophenyl | 49 | 5 |
| fluoromethyl | 52 | 9 |